Loss of isocyanic acid: 6 computed examples (gas phase, electronic energies; closed-shell steps only; from a machine-learned potential)

(barrier; kcal/mol)
- C[C@@](O)(CN)[C@@H]1NO1 → CC(O)CN.N=C=O: 39.2 ± 2.1
- C=NC(CF)(CBr)N=C=O → C=N/C(=C/F)CBr.N=C=O: 58.0 ± 0.7
- C/C=C(C(N)=O)\C(=C\O)NC → C/C=C\C(=C\O)NC.N=C=O: 79.6 ± 0.8
- N=C(O)C(=S)C(N)Cl → N=C=O.NC(Cl)C=S: 88.0 ± 0.6
- CC(N)(S)OC#N → CC(=N)S.N=C=O: 7.0 ± 0.5
- C=NC(CF)(CBr)N=C=O → C=N/C(=C/Br)CF.N=C=O: 55.0 ± 0.7